Loss of methanethiol: 6 computed examples (gas phase, electronic energies; products apart; closed-shell steps only)

barrier, reaction energy in kcal/mol
- CSC(O)(O)N(C)C(C)=O → CC(=O)N(C)C(=O)O.CS: 29 ± 1, -8 ± 1
- CSC=C=CS → C#CC=S.CS: 44 ± 1, 26 ± 1
- CS[C@@](C)(O)[C@@H](F)[SiH3] → C/C(O)=C(\F)[SiH3].CS: 64 ± 1, 19 ± 1
- CSC=C=CCCl → C#C/C=C/Cl.CS: 64 ± 1, 25 ± 1
- CCC=C=CSC → C#C/C=C\C.CS: 66 ± 2, 22 ± 1
- OC1=C(CCS)CN1 → C=C1CNC1=O.CS: 67 ± 1, -2 ± 1